Isomers, calculated energies in kJ/mol (electronic energies, gas phase; best shapes found; ±3 kJ/mol)

isomer,energy
CC(C=C=S)(C[SiH3])CC=O,0
CC(C=C=S)(/C=C/O)C[SiH3],32
C[C@]1(C[SiH3])C[C@@H](O)C1=C=S,43
CC1(/C=C/O)C[C]S[SiH2]C1,67
C#CSC(O)/C=C(\C)C[SiH3],88